Calculated reactions, lowest barriers found (electronic energies, gas phase; relative to separate molecules)

reaction, barrier, reaction energy (kcal/mol)
C1=CCCC1.C=C/C=C\OC >> CO[C@@H]1C=CC[C@H]2CCC[C@H]21  27.1 ± 0.5  -38.4 ± 0.4
C1=CCCC1.C=C/C=C\OC >> CO[C@@H]1C=CC[C@@H]2CCC[C@@H]21  31.9 ± 0.5  -38.5 ± 0.5
C=C/C=C/OC.O=CC1C=CCC1 >> CO[C@@H]1C=CC[C@@H]2[C@H]1CC[C@H]2C=O  24.1 ± 0.5  -37.8 ± 0.5
C=C/C=C/OC.O=CC1C=CCC1 >> C=C[C@@H](COC)[C@@H]1C=C(C=O)CC1  37.0 ± 0.5  -20.6 ± 0.5
C=C/C=C/OC.O=CC1C=CCC1 >> CO/C=C/[C@@H](C)[C@@H]1C=CC[C@H]1C=O  45.2 ± 2.1  -22.1 ± 0.5
C=C/C=C\OC.ClC1C=CCC1 >> CO[C@@H]1C=CC[C@H]2CC[C@@H](Cl)[C@H]21  25.9 ± 0.8  -36.7 ± 0.9
C=C/C=C\OC.ClC1C=CCC1 >> CO[C@@H]1C=CC[C@H]2[C@@H]1CC[C@H]2Cl  29.1 ± 0.9  -38.2 ± 0.8
C=C/C=C/OC.ClCC1C=CCC1 >> CO[C@@H]1C=CC[C@H]2[C@H](CCl)CC[C@H]21  25.6 ± 0.9  -37.0 ± 0.9
C=C/C=C/OC.ClCC1C=CCC1 >> CO/C=C/[C@@H](C)[C@H]1C=C(CCl)CC1  40.4 ± 0.9  -20.7 ± 0.9
C=C/C=C/OC.ClCC1C=CCC1 >> C/C=C\[C@@H](OC)[C@@H](Cl)[C@H]1C=CCC1  52.0 ± 0.9  -18.9 ± 0.9
C=C/C=C/OC.SC1C=CCC1 >> CO[C@@H]1C=CC[C@@H]2CC[C@@H](S)[C@@H]21  22.2 ± 0.8  -35.9 ± 0.8
C=C/C=C/OC.SC1C=CCC1 >> CO[C@@H]1C=CC[C@H]2CC[C@H](S)[C@H]21  28.4 ± 0.8  -36.8 ± 0.8
C=C/C=C/OC.SC1C=CCC1 >> CO/C=C/[C@@H](C)[C@@H]1C=CC[C@@H]1S  41.7 ± 0.8  -17.4 ± 0.8
C=C/C=C/OC.SC1C=CCC1 >> C=C[C@@H](COC)[C@@H]1C=C(S)CC1  42.0 ± 0.8  -18.3 ± 0.8
C=C/C=C/OC.SC1C=CCC1 >> C=C[C@@H](COC)[C@H]1C=C(S)CC1  43.0 ± 0.8  -18.4 ± 0.8
C1=CCCC1.C=CC(=C)OC >> COC1=CC[C@@H]2CCC[C@@H]2C1  29.8 ± 0.5  -41.5 ± 0.4
C1=CCCC1.C=CC(=C)OC >> C=C[C@@](C)(OC)[C@@H]1C=CCC1  40.3 ± 0.5  -17.3 ± 0.4